Calculated reactions (gas phase, electronic energies; closed-shell steps only)

reactant: C[C@H:1]1[C:2](=O)[O:3]C=N[C@H:4]1N
product: C[CH:1]=[C:2]=O.N/[CH:4]=N/C=[O:3]
bonds: broken C1–C4, C2–O3
barrier: 46 ± 1 kcal/mol

reactant: C[C@H]1[C:1](=O)[O:2]C=N[C@H:3]1N
product: CC([CH:1]=O)/[C:3](N)=N\C=[O:2]
bonds: broken C1–O2, C3–H4; formed C1–H4
barrier: 55 ± 1 kcal/mol

reactant: C[C@H]1C(=O)OC=[N:1][C@H:2]1[NH2:3]
product: CC(C(=O)OC=[NH:1])[CH:2]=[NH:3]
bonds: broken N1–C2, N3–H4; formed N1–H4
barrier: 67 ± 1 kcal/mol

---

reactant: C=C1ONC[CH:1]([CH2:2][OH:3])C1=[CH2:4]
product: C=C1ONC[CH:1]=C1[CH3:4].[CH2:2]=[O:3]
bonds: broken C1–C2, O3–H5; formed C4–H5
barrier: 41 ± 1 kcal/mol

reactant: C=C1C(C[OH:3])CNO[C:2]1=[CH2:1]
product: C=C1[C@@H]2CNO[C@@:2]1([CH3:1])[O:3]C2
bonds: broken O3–H4; formed C1–H4, C2–O3
barrier: 50 ± 1 kcal/mol

---

reactant: CC(=O)/C=[CH:1]/[B-:2](O)(O)[O:3][OH:4]
product: CC(=O)/C=[CH:1]/[O:3][B-:2](O)(O)[OH:4]
bonds: broken C1–B2, O3–O4; formed C1–O3, B2–O4
barrier: 28 ± 1 kcal/mol

---

reactant: O=NC1=COC[CH:1]([OH:2])[NH:3]1
product: O=N/C(=C/OC[CH:1]=[O:2])[NH2:3]
bonds: broken C1–N3, O2–H4; formed N3–H4
barrier: 47 ± 1 kcal/mol

reactant: O=NC1=C[O:1][CH2:2]C(O)[NH:3]1
product: O=N/C(=C/[O-:1])[NH+:3]1C(O)[CH2:2]1
bonds: broken O1–C2; formed C2–N3
barrier: 59 ± 2 kcal/mol

reactant: O=NC1=[CH:1]OC[CH:2]([OH:3])[NH:4]1
product: O=NC([CH2:1]OC[CH:2]=[O:3])=[NH:4]
bonds: broken C2–N4, O3–H5; formed C1–H5
barrier: 59 ± 2 kcal/mol

reactant: O=NC1=COC[CH:1]([OH:2])[NH:3]1
product: O=NC1=COC[CH:1]=[N:3]1.[OH2:2]
bonds: broken C1–O2, N3–H4; formed O2–H4
barrier: 63 ± 1 kcal/mol

reactant: O=NC1=C[O:1][CH2:2][CH:3](O)[NH:4]1
product: O=NC(C=[O:1])=[NH:4].O[CH:3]=[CH2:2]
bonds: broken O1–C2, C3–N4
barrier: 63 ± 2 kcal/mol

reactant: O=N[C:1]1=[CH:2]OCC([OH:3])N1
product: O=N[C@@H:1]1N[C@@H]2CO[C@H:2]1[O:3]2
bonds: broken O3–H4; formed C1–H4, C2–O3
barrier: 73 ± 1 kcal/mol